Isomers, calculated energies in kJ/mol (gas phase, electronic energies; best shapes found; ±1.8 kJ/mol)

| isomer | energy |
|---|---|
| C=CC(C)(C)C[SiH2]F | 0 |
| CC1(C)C[SiH2]CC1F | 99 |
| CC1(C)C[SiH2]C1(C)F | 185 |
| C=C(F)C(C)(C)C[SiH3] | 200 |

---

| isomer | energy |
|---|---|
| C=C(F)C(=N)N | 0 |
| NC1=NCC1F | 53 |
| NC1=C(F)CN1 | 125 |
| N=C=C(F)CN | 127 |
| [NH-]C1=C(F)C[NH2+]1 | 257 |
| NC1=[NH+][CH-]C1F | 274 |